Loss of hydrogen chloride, calculated barrier and reaction energy (gas phase, electronic energies; products apart; closed-shell steps only; ±0.03 eV)

barrier, reaction energy in eV
N[Si@H]1CC[C@@H](CCl)C1 | C=C1CC[SiH](N)C1.Cl | 2.59 | 0.75
CC(C)C(C)(Cl)C(=N)C#N | CC(C)=C(C)C(=N)C#N.Cl | 2.43 | 0.69
CC(=C=C(F)Cl)C(C)O | C/C(O)=C(/C)C#CF.Cl | 2.45 | 0.96
C[C@H]1SC[C@](O)(Cl)N1O | CC1SCC(=O)N1O.Cl | 1.74 | -0.05
C[SiH2][C@](C)(Cl)[C@H](O)S | C=C([SiH2]C)C(O)S.Cl | 2.33 | 0.82
CC(C)C(C)(Cl)C(=N)C#N | C=C(C(=N)C#N)C(C)C.Cl | 2.29 | 0.62
CC(Cl)(CO)C1=CC1 | C=C(CO)C1=CC1.Cl | 1.96 | 0.77
N[C@@H](Cl)[C@H](N)O | Cl.N/C=C(/N)O | 1.63 | 0.83